Computed reactions, easiest found (gas phase, electronic energies; reactants and products apart)

reaction, reaction energy, barrier (kJ/mol)
NN1C(=O)ON1O.PCC1C=C1 >> NN(/C([O-])=C/C=C/CP)[N+](=O)O  -64 ± 9  156 ± 4
CCC1ON1CC >> CCNC(=O)CC  -276 ± 2  166 ± 9
CCC1ON1CC >> CCN(C=O)CC  -238 ± 2  170 ± 9
CCC1ON1CC >> C/C=N/C(O)CC  -182 ± 2  198 ± 2
CCC1ON1CC >> CC=N.CCC=O  -124 ± 2  224 ± 2
CCC1ON1CC >> C/C=N\C(O)CC  -171 ± 2  245 ± 2
CCC1ON1CC >> C/C=C\N(O)CC  -6 ± 2  285 ± 2
CCC1ON1CC >> C=NC(CC)OC  -116 ± 2  290 ± 9
C#C/C=C(C)\N=C(/N)CCS >> C#CC/C(C)=N\C(=N)CCS  +32 ± 3  155 ± 3
CS/C(C)=C(/F)C1C=CC=N1 >> CS/C(C)=C(/F)C1=NC=CC1  -5 ± 3  121 ± 3
CS/C(C)=C(/F)C1C=CC=N1 >> CS/C(C)=C(/F)c1ccc[nH]1  -88 ± 3  133 ± 3
CS/C(C)=C(/F)C1C=CC=N1 >> CS/C(C)=C(/F)C1C=CN=C1  +11 ± 3  144 ± 3
CS/C(C)=C(/F)C1C=CC=N1 >> C/C=C(/F)C1C=CC=N1.C=S  +121 ± 3  332 ± 9
CS/C(C)=C(/F)C1C=CC=N1 >> CS/C(C)=C(/F)C1C=C[C]N1  +147 ± 3  333 ± 3
CSSC(C)=S.N[C@H]1O[C@H]1S >> CSS[C@@H](C)SS[C@@H]1O[C@@H]1N  -88 ± 3  210 ± 9
CSSC(C)=S.N[C@H]1O[C@H]1S >> CSS[C@@H](C)SN[C@H]1O[C@H]1S  -18 ± 3  231 ± 3
C[C@@H]1O[C@H](C#N)O1 >> CC=O.N#CC=O  -1 ± 2  160 ± 2